Calculated relative energies of isomers, kcal/mol (gas phase, no zero-point energy; best shapes found; from a machine-learned potential, ±0.6 kcal/mol)

| isomer | energy |
|---|---|
| CC(C)NC(=O)C=O | 0.0 |
| CC(C)NC1=COO1 | 104.4 |
| CC(C)[NH+]1[C-]=C1OO | 159.9 |

| isomer | energy |
|---|---|
| CCPC(Cl)NB/C(C)=C(/C)S | 0.0 |
| CCP1C(Cl)[NH+]1[BH2-]C(C)C(C)=S | 27.4 |
| CCP1C(Cl)[NH+]1[BH2-]/C(C)=C(/C)S | 35.5 |
| CC/P(=C/Cl)=[NH+]/[BH2-]/C(C)=C(/C)S | 50.9 |

| isomer | energy |
|---|---|
| C[C@@H]1SCN=C[C@H]1O | 0.0 |
| CC1C=CN(CO)S1 | 11.4 |
| CC1C=CN(O)CS1 | 35.3 |
| C[C@@H]1C[C@H]2ON2CS1 | 41.8 |

| isomer | energy |
|---|---|
| CCP(C)C(C)(C)Br | 0.0 |
| CCC(Br)P(C)CC | 0.2 |
| CCP(C)C(C)CBr | 1.7 |

| isomer | energy |
|---|---|
| N=CC(=C=CCl)C=O | 0.0 |
| N=CC(C#CCl)C=O | 6.8 |
| C=N/C(C#CCl)=C\O | 7.6 |
| O=CC1(C#CCl)CN1 | 17.9 |
| O[C@@H]1N2C[C@]12C#CCl | 41.8 |
| O=CC12[C-]=C(Cl)[NH+]1C2 | 74.0 |

| isomer | energy |
|---|---|
| N=C(/C=C/Br)CCl | 0.0 |
| ClCC1=CC(Br)N1 | 16.3 |
| Cl[C@@]12C[C@@H]1[C@H](Br)N2 | 22.4 |
| ClC[C@@H]1[C@@H]2[C@H](Br)N21 | 33.7 |